Computed reactions, easiest found (gas phase, electronic energies; products apart; closed-shell steps only)

{
 "reactant": "C#CCC(=O)O/N=C/CCO",
 "reactions_kcal_mol": [
  {
   "product": "C#CCC(=O)O.N#CCCO",
   "barrier": 37.0,
   "reaction_energy": -33.4,
   "error": 0.8
  },
  {
   "product": "C#CCC(=O)O/N=C/C.C=O",
   "barrier": 95.3,
   "reaction_energy": 20.1,
   "error": 0.8,
   "type": "loss of formaldehyde"
  }
 ]
}
{
 "reactant": "N#Cc1ccc(/C=N\\OC(=O)CS)cc1",
 "reactions_kcal_mol": [
  {
   "product": "N#CC1=CC(C(=O)CS)/C(=C\\N=O)C=C1",
   "barrier": 60.9,
   "reaction_energy": 47.1,
   "error": 2.3,
   "type": "[1,5] shift of a group"
  },
  {
   "product": "C=S.N#Cc1ccc(/C=N\\OC=O)cc1",
   "barrier": 89.7,
   "reaction_energy": 31.5,
   "error": 2.3
  }
 ]
}
{
 "reactant": "N#Cc1ccc(/C=N/OC(=O)CCF)cc1",
 "reactions_kcal_mol": [
  {
   "product": "N#Cc1ccc(C#N)cc1.O=C(O)CCF",
   "barrier": 40.7,
   "reaction_energy": -31.5,
   "error": 1.1
  },
  {
   "product": "C=CC(=O)O/N=C/c1ccc(C#N)cc1.F",
   "barrier": 59.6,
   "reaction_energy": 11.9,
   "error": 1.1,
   "type": "loss of hydrogen fluoride"
  }
 ]
}
{
 "reactant": "CO/C=N/OC(=O)CC(C)C",
 "reactions_kcal_mol": [
  {
   "product": "CC(C)CC(=O)O.COC#N",
   "barrier": 49.4,
   "reaction_energy": -20.1,
   "error": 0.8
  },
  {
   "product": "CO/C=N/O/C(O)=C\\C(C)C",
   "barrier": 74.1,
   "reaction_energy": 24.0,
   "error": 0.8,
   "type": "[1,3] hydrogen shift"
  }
 ]
}
{
 "reactant": "NCCC(=O)O/N=C/C1CC1",
 "reactions_kcal_mol": [
  {
   "product": "N#CC1CC1.NCCC(=O)O",
   "barrier": 37.1,
   "reaction_energy": -34.4,
   "error": 0.8
  },
  {
   "product": "NCC=C=O.O/N=C/C1CC1",
   "barrier": 77.3,
   "reaction_energy": 37.2,
   "error": 0.8
  }
 ]
}
{
 "reactant": "CN(C)CC(=O)O/N=C/Br",
 "reactions_kcal_mol": [
  {
   "product": "CN(C)CC(=O)O.N#CBr",
   "barrier": 38.0,
   "reaction_energy": -29.4,
   "error": 0.7
  },
  {
   "product": "Br.[C-]#[N+]OC(=O)CN(C)C",
   "barrier": 60.0,
   "reaction_energy": 38.4,
   "error": 0.8,
   "type": "loss of hydrogen bromide"
  },
  {
   "product": "CN(C)/C=C(/O)O/N=C/Br",
   "barrier": 74.2,
   "reaction_energy": 23.1,
   "error": 0.7,
   "type": "[1,3] hydrogen shift"
  },
  {
   "product": "CN(C)C=C=O.O=NCBr",
   "barrier": 81.2,
   "reaction_energy": 52.3,
   "error": 0.7
  }
 ]
}
{
 "reactant": "N#C/C=N/OC(=O)CCO",
 "reactions_kcal_mol": [
  {
   "product": "N#CC#N.O=C(O)CCO",
   "barrier": 39.2,
   "reaction_energy": -29.0,
   "error": 0.7
  },
  {
   "product": "N#C/C=N/OC1(O)CCO1",
   "barrier": 58.4,
   "reaction_energy": 17.7,
   "error": 0.7
  }
 ]
}
{
 "reactant": "O=C(CCCO)O/N=C/C1CC1",
 "reactions_kcal_mol": [
  {
   "product": "N#CC1CC1.O=C(O)CCCO",
   "barrier": 37.4,
   "reaction_energy": -34.5,
   "error": 0.8
  }
 ]
}